Calculated relative energies of isomers, eV (gas phase, no zero-point energy; best shapes found; ±0.03 eV)

isomer,energy
CCO[C@H](F)[C@@H](C)C=O,0.00
CCO/C=C(\C)C(O)F,0.33
CCOC[C@]1(C)O[C@@H]1F,1.00